Computed reactions, easiest found (gas phase, no zero-point energy; products apart)

Reactant: CCC(C)(S)POCBr
Product: C=O.CCC(C)(S)PBr
Barrier: 184 ± 3 kJ/mol
Reaction energy: +41 ± 3 kJ/mol

Reactant: CCC(C)(S)POCBr
Product: CC/C(C)=P/OCBr.S
Barrier: 244 ± 3 kJ/mol
Reaction energy: +69 ± 3 kJ/mol

Reactant: CCC(C)(S)POCBr
Product: CC/C(C)=P\OCBr.S
Barrier: 257 ± 3 kJ/mol
Reaction energy: +83 ± 3 kJ/mol

Reactant: CCC(C)(S)POCBr
Product: C/C=C(\C)POCBr.S
Barrier: 287 ± 9 kJ/mol
Reaction energy: +84 ± 3 kJ/mol

Reactant: CCC(C)(S)POCBr
Product: CC.CC(=S)POCBr
Barrier: 339 ± 3 kJ/mol
Reaction energy: +90 ± 3 kJ/mol